Lowest calculated barriers found (electronic energies, gas phase; reactants and products apart; closed-shell steps only; machine-learned potential)

CP(C)C.[N-]=[N+]=NCC1CC1
* CP(C)(C)=NCC1CC1.N#N, activation energy 26.5 ± 0.8 kcal/mol; ΔE = -65.6 ± 0.8 kcal/mol
* C=N/N=N/CC1CC1.CPC, activation energy 65.6 ± 0.8 kcal/mol; ΔE = 22.8 ± 0.8 kcal/mol

* * *

CC(=O)PC#CCl
* CC1OC(Cl)=C=P1, activation energy 44.0 ± 0.5 kcal/mol; ΔE = 22.4 ± 0.5 kcal/mol
* C/C(O)=P\C#CCl, activation energy 45.5 ± 0.5 kcal/mol; ΔE = 3.8 ± 0.5 kcal/mol
* Cc1oc(Cl)cp1, activation energy 49.3 ± 0.5 kcal/mol; ΔE = -39.3 ± 0.5 kcal/mol
* CC(=O)P1C=C1Cl, activation energy 49.5 ± 0.5 kcal/mol; ΔE = -1.4 ± 0.5 kcal/mol
* C=C=O.P=C=CCl, activation energy 59.3 ± 0.5 kcal/mol; ΔE = 21.0 ± 0.5 kcal/mol
* C=C(O)PC#CCl, activation energy 69.2 ± 0.5 kcal/mol; ΔE = 10.3 ± 0.5 kcal/mol
* C.O=C=PC#CCl, activation energy 75.2 ± 0.6 kcal/mol; ΔE = 11.7 ± 0.5 kcal/mol

* * *

CC1(C=O)CCCO1
* C/C(=C/O)CCC=O, activation energy 59.5 ± 0.3 kcal/mol; ΔE = 8.3 ± 0.3 kcal/mol
* C=C(C=O)CCCO, activation energy 65.5 ± 0.3 kcal/mol; ΔE = 8.9 ± 0.3 kcal/mol
* C=CCO/C(C)=C\O, activation energy 69.2 ± 0.4 kcal/mol; ΔE = 27.1 ± 0.3 kcal/mol
* CC1(CCC=O)CO1, activation energy 71.1 ± 0.3 kcal/mol; ΔE = 19.2 ± 0.3 kcal/mol
* C/C(C=O)=C/CCO, activation energy 82.4 ± 0.3 kcal/mol; ΔE = 8.6 ± 0.3 kcal/mol
* C=CCC(C)(O)C=O, activation energy 85.4 ± 0.3 kcal/mol; ΔE = 7.4 ± 0.3 kcal/mol

* * *

FC(F)(F)c1ccc(CS)cc1.c1ccoc1
* FC(F)(F)C1=C[C@H]2C(CS)=C[C@@H]1[C@H]1OC=C[C@H]12, activation energy 39.7 ± 1.2 kcal/mol; ΔE = 10.6 ± 1.2 kcal/mol

* * *

Oc1ccccc1.[N-]=[N+]=NCc1ccncc1
* O[C@]12C=CC=C[C@H]1N=NN2Cc1ccncc1, activation energy 36.2 ± 1.2 kcal/mol; ΔE = 3.7 ± 1.2 kcal/mol

* * *

CCN(CS)C(C)(O)C(=O)F
* CC[NH+](C[S-])C(C)(O)C(=O)F, activation energy 28.5 ± 0.8 kcal/mol; ΔE = 15.8 ± 0.8 kcal/mol
* CCN1CS[C@](O)(F)[C@@]1(C)O, activation energy 42.6 ± 0.8 kcal/mol; ΔE = -2.6 ± 0.8 kcal/mol
* CCN(CS)[C@]1(C)O[C@]1(O)F, activation energy 62.0 ± 0.8 kcal/mol; ΔE = 22.6 ± 0.8 kcal/mol

* * *

C=COC.Cc1ccc(CS)cc1
* CO[C@H]1C[C@@H]2C=C(CS)[C@H]1C=C2C, activation energy 38.0 ± 0.9 kcal/mol; ΔE = 1.9 ± 0.9 kcal/mol
* CO/C=C/C1C=C(C)CC=C1CS, activation energy 60.8 ± 1.0 kcal/mol; ΔE = 8.6 ± 0.9 kcal/mol

* * *

C#CSCPO.CONP(C)O
* C=C(OP(C)NOC)SCPO, activation energy 50.0 ± 0.8 kcal/mol; ΔE = -28.0 ± 0.8 kcal/mol

* * *

C=C1CC(O)=C(N)C1OC
* CO[C@@H]1[C@@]2(C)CC(=O)[C@@]12N, activation energy 58.2 ± 0.7 kcal/mol; ΔE = 17.5 ± 0.7 kcal/mol
* CO[C@]12C[C@H]1CC(O)=C2N, activation energy 73.2 ± 0.7 kcal/mol; ΔE = 7.3 ± 0.7 kcal/mol
* C=C(C)C(OC)C(N)=C=O, activation energy 89.7 ± 0.7 kcal/mol; ΔE = 17.8 ± 0.7 kcal/mol

* * *

BO.SCc1ccc(Cl)cc1
* OBC1C=C(Cl)CC=C1CS, activation energy 44.9 ± 0.8 kcal/mol; ΔE = -2.2 ± 0.8 kcal/mol
* OB[C@@]1(Cl)C=C[C@H](CS)C=C1, activation energy 46.2 ± 0.8 kcal/mol; ΔE = 0.0 ± 0.8 kcal/mol
* OB[C@@]1(CS)C=C[C@H](Cl)C=C1, activation energy 46.8 ± 0.8 kcal/mol; ΔE = 1.6 ± 0.8 kcal/mol
* BOC1(CS)C=CC(Cl)=CC1, activation energy 62.2 ± 0.8 kcal/mol; ΔE = 19.5 ± 0.8 kcal/mol
* BO[C@H]1C=C(Cl)C=C[C@@H]1CS, activation energy 66.3 ± 0.8 kcal/mol; ΔE = 20.6 ± 0.8 kcal/mol

* * *

CS(=O)CN=[N+]=[N-]
* CS1(=O)=NN=NC1, activation energy 37.4 ± 0.5 kcal/mol; ΔE = 20.5 ± 0.5 kcal/mol
* CS(=O)C=N.N#N, activation energy 39.4 ± 2.1 kcal/mol; ΔE = -52.2 ± 0.5 kcal/mol
* C[S+](O)/C=N/N=[N-], activation energy 49.5 ± 0.5 kcal/mol; ΔE = 28.8 ± 0.5 kcal/mol
* CS(=O)/C=N/N=N, activation energy 65.1 ± 0.5 kcal/mol; ΔE = 17.2 ± 0.5 kcal/mol
* CS(=O)/C=N\N=N, activation energy 66.5 ± 0.5 kcal/mol; ΔE = 17.3 ± 0.5 kcal/mol
* [CH2-][S+](C)ON=[N+]=[N-], activation energy 87.5 ± 0.5 kcal/mol; ΔE = 64.2 ± 0.5 kcal/mol

* * *

C#CCCS.P
* C=C(P)CCS, activation energy 48.5 ± 0.4 kcal/mol; ΔE = -36.5 ± 0.4 kcal/mol
* C#CCCSP.[H][H], activation energy 74.3 ± 0.5 kcal/mol; ΔE = 2.3 ± 0.4 kcal/mol